Calculated reaction energies (electronic energies, gas phase; products apart; closed-shell steps only)

# C1=NCONC1

| product | reaction energy (kcal/mol) | kind |
|---|---|---|
| C=CN=C.N=O | 43.0 ± 2.0 | retro-[4+2] cycloaddition |
| C=NCCN=O | 19.0 ± 0.4 |  |
| NC/C=N\C=O | -35.1 ± 0.4 |  |
| N=C/C=N\CO | -22.8 ± 0.5 |  |

* * *

# C=CC(O)(OCC)B(C)C=O

| product | reaction energy (kcal/mol) | kind |
|---|---|---|
| C=CC(=[OH+])[BH-](C)C=O.CC=O | 10.3 ± 0.8 | loss of acetaldehyde |
| C=CC(=O)B(C)C=O.CCO | 12.2 ± 0.8 | loss of ethanol |
| CB(C=O)[C@@]1(O)O[C@@H](C)[C@H]1C | -2.2 ± 0.8 |  |

* * *

# C=c1cn/c(=C(\Cl)CO)o1

| product | reaction energy (kcal/mol) | kind |
|---|---|---|
| C=c1cnc(=C=CO)o1.Cl | 29.0 ± 0.7 | loss of hydrogen chloride |
| C=C1CN=C(/C(Cl)=C\O)O1 | -11.1 ± 0.7 | [1,5] hydrogen shift |
| C[C@@]12C=N[C@]1(/C(Cl)=C\O)O2 | 47.6 ± 0.7 |  |